[3+2] cycloaddition: 9 computed examples (electronic energies, gas phase; relative to separate molecules; from a machine-learned potential)

(barrier, reaction energy; kJ/mol)
O=C1C=CC(=O)C(CO)=C1.O=[N+]([O-])O | O=C1C=CC(=O)[C@]2(CO)ON(O)O[C@H]12 | 134 ± 4 | 9 ± 4
CN=[N+]=[N-].CS(=O)C1=CC(=O)C=CC1=O | CN1N=NC2C(=O)C=CC(=O)C21S(C)=O | 64 ± 5 | -75 ± 4
C#[N+][O-].C=C(C)C1=CC(=O)C=CC1=O | C=C(C)C1=CC(=O)[C@H]2C=NO[C@H]2C1=O | 38 ± 4 | -158 ± 4
C#[N+][O-].O=C1C=CC(=O)C(CCO)=C1 | O=C1C=CC(=O)[C@]2(CCO)ON=C[C@H]12 | 44 ± 4 | -149 ± 4
C=CC1=CC(=O)C=CC1=O.C=[N+](C)[O-] | C=C[C@]12CN(C)O[C@H]1C(=O)C=CC2=O | 53 ± 4 | -84 ± 4
N#CCC1=CC(=O)C=CC1=O.[N-]=[N+]=N | N#CC[C@]12NN=N[C@H]1C(=O)C=CC2=O | 87 ± 4 | -60 ± 4
CS(=O)(=O)C1=CC(=O)C=CC1=O.O=[O+][O-] | CS(=O)(=O)[C@]12OOO[C@H]1C(=O)C=CC2=O | 19 ± 4 | -183 ± 4
C#[N+][O-].CC(=O)NC1=CC(=O)C=CC1=O | CC(=O)NC1=CC(=O)[C@H]2ON=C[C@H]2C1=O | 45 ± 4 | -148 ± 4
C#CC1=CC(=O)C=CC1=O.O=[O+][O-] | C#CC1=CC(=O)C=CC12OOOO2 | 96 ± 2 | 50 ± 2